Calculated reactions, lowest barriers found (gas phase, electronic energies; products apart; machine-learned potential, ±2 kJ/mol)

Reactions of CCONP(C)SC
→ CCOP(C)NSC: reaction energy -148 kJ/mol; Ea = 166 kJ/mol
→ CCO/N=P\C.CS: reaction energy +138 kJ/mol; Ea = 242 kJ/mol